Calculated reaction energies (gas phase, no zero-point energy; products apart; from a machine-learned potential, ±0.7 kcal/mol)

N#CC(O)(CCCl)C(N)=O
  N#C[C@@]1(CCCl)O[C@]1(N)O   energy change 29.3 kcal/mol
  N#CC(O)(CCCl)C(=N)O   energy change 14.2 kcal/mol
  N.N#CC(=O)CCCl.[C-]#[O+]   energy change 30.4 kcal/mol
  N=C=C(O)CCCl.N=C=O   energy change 45.1 kcal/mol
  C=CC(O)(C#N)C(N)=O.Cl   energy change 18.8 kcal/mol
  C=CCl.N=C=C(O)C(N)=O   energy change 49.3 kcal/mol
  N#C/C(=C\CCl)C(N)=O.O   energy change 9.0 kcal/mol
  NC(=O)C(=O)CCCl.[C-]#[NH+]   energy change 28.3 kcal/mol
  N#CC(O)CCCl.N=C=O   energy change 16.0 kcal/mol
  CCCl.N#CC(=O)C(N)=O   energy change 19.6 kcal/mol